Calculated barriers (electronic energies, gas phase; ±0.6 kcal/mol)

Start: NC(O)/C(CF)=N/O

| product | barrier (kcal/mol) | kind |
|---|---|---|
| N.O=C/C(CF)=N/O | 40.3 | loss of ammonia |
| C=C(N=O)C(N)O.F | 46.4 | loss of hydrogen fluoride |
| N=C/C(CF)=N/O.O | 58.2 | loss of water |
| N.O=N/C(=C\O)CF | 68.7 | loss of ammonia |